Calculated barriers (gas phase, no zero-point energy; relative to separate molecules)

C=N[C:1](CC)([OH:2])[F:3]>>C=N[C:1](CC)=[O:2].[FH:3]
broken C1-F3, O2-H4; formed F3-H4
barrier 34 ± 1 kcal/mol

C=[N:1][C:2](F)(CC)[OH:3]>>C=[NH:1].CC[C:2](F)=[O:3]
broken N1-C2, O3-H4; formed N1-H4
barrier 42 ± 1 kcal/mol

C=N[C:1](O)([F:2])[CH2:3]C>>C=N/[C:1](O)=[CH:3]/C.[FH:2]
broken C1-F2, C3-H4; formed F2-H4
barrier 46 ± 1 kcal/mol

CC[C:2](O)(N=[CH2:1])[F:3]>>CC/[C:2](O)=N\[CH2:1][F:3]
broken C2-F3; formed C1-F3
barrier 48 ± 1 kcal/mol

CC[C:2](F)(N=[CH2:1])[OH:3]>>CC/[C:2](F)=N\[CH2:1][OH:3]
broken C2-O3; formed C1-O3
barrier 67 ± 1 kcal/mol

C=N[C:1](F)([OH:2])[CH2:3]C>>C=N[C:1](F)=[O:2].C[CH3:3]
broken C1-C3, O2-H4; formed C3-H4
barrier 89 ± 1 kcal/mol

CC(/C(Br)=C(/CF)[OH:2])=[C:1](/F)Br>>C/C(=C(\Br)C(CF)=[O:2])[CH:1](F)Br
broken O2-H3; formed C1-H3
barrier 33 ± 1 kcal/mol

CC(/C(Br)=[C:2](\O)CF)=[C:1](/F)Br>>CC1=C(Br)[C@@:2](O)(CF)[C@:1]1(F)Br
formed C1-C2
barrier 45 ± 1 kcal/mol

CC(/C(Br)=C(/CF)[OH:2])=[C:1](/F)Br>>C/C(=C(/Br)C(CF)=[O:2])[CH:1](F)Br
broken O2-H3; formed C1-H3
barrier 60 ± 1 kcal/mol

C[C:1](=[C:2](/F)Br)/[C:3](Br)=C(/CF)[OH:4]>>C[C@@H:1]1[C@@:2](F)(Br)[C@@:3]1(Br)C(CF)=[O:4]
broken O4-H5; formed C1-H5, C2-C3
barrier 61 ± 2 kcal/mol

FC/C(=C(Br)/[C:2](=C(\F)Br)[CH3:1])[OH:3]>>FCC(C(Br)=[C:2]=C(F)Br)=[O:3].[CH4:1]
broken C1-C2, O3-H4; formed C1-H4
barrier 84 ± 1 kcal/mol

C1CC1C[N:2]=[O:1].FC(C#[CH:3])=[S:4]>>FC1=C=[CH:3][O:1][N:2](CC2CC2)[S:4]1
formed O1-C3, N2-S4
barrier 25 ± 1 kcal/mol

FC(C#[CH:2])=[S:3].O=NCC1C[CH2:1]1>>O=NC[C@H]1C[C@H:1]1[S:3]C(F)=C=[CH2:2]
broken C1-H4; formed C1-S3, H4-C2
barrier 62 ± 1 kcal/mol